Calculated reaction energies (gas phase, electronic energies; products apart; from a machine-learned potential, ±0.6 kcal/mol)

reaction, reaction energy (kcal/mol)
C=C1CCCC(Cl)O1 >> C=C1CCC=CO1.Cl  17.7
C=C1CCCC(Cl)O1 >> CC(=O)CC/C=C/Cl  2.0
C=C1CCCC(Cl)O1 >> CC(=O)CC/C=C\Cl  1.1
C=C1CCCC(Cl)O1 >> C#CCCCC=O.Cl  37.3
C=C1CCCC(Cl)O1 >> O=C1CCCC(Cl)C1  -19.1
C=C1CCCC(Cl)O1 >> C#CCCCC(O)Cl  26.5
C=C1CCCC(Cl)O1 >> C=C=CCCC(O)Cl  26.5
C=C1CCCC(Cl)O1 >> C=CCCCC(=O)Cl  -2.4